Calculated reaction path (gas phase, no zero-point energy; machine-learned potential, ±0.02 eV)

ON1CC1=C=C=CBr → O=NCC#C/C=C\Br

12
reactant, positions in Å
O -0.06 -2.44 -0.80
N -0.83 -1.31 -1.23
C -1.90 -0.98 -0.25
C -0.67 -0.22 -0.35
C 0.23 0.62 0.09
C 1.08 1.45 0.51
C 1.95 2.33 0.95
Br 1.52 3.58 2.29
H 0.08 -2.91 -1.63
H -2.82 -0.63 -0.69
H -1.98 -1.65 0.60
H 2.97 2.40 0.59

12
transition state, 1.44 eV above the reactant
O 0.17 -1.49 -0.68
N -0.88 -0.99 -1.26
C -2.05 -0.92 -0.38
C -1.51 0.38 0.02
C -0.38 0.88 0.25
C 0.96 0.76 0.24
C 2.12 1.23 0.66
Br 2.26 2.73 1.79
H 0.84 -0.59 -0.44
H -2.96 -0.90 -0.97
H -2.06 -1.64 0.44
H 3.07 0.79 0.40

12
product, -1.17 eV relative to the reactant
O -1.98 -3.20 -1.16
N -1.67 -2.07 -1.42
C -1.77 -1.15 -0.23
C -0.54 -0.39 -0.10
C 0.50 0.22 -0.01
C 1.73 0.92 0.09
C 1.91 2.09 0.72
Br 0.53 3.01 1.58
H 2.60 0.47 -0.38
H -2.61 -0.49 -0.45
H -1.99 -1.75 0.66
H 2.86 2.58 0.77

Changing bonds at start, saddle and product (Å; atoms numbered as listed): O1-H9 0.96, 1.14, 5.92; N2-C4 1.41, 1.98, 2.42; C6-H9 4.96, 1.52, 1.08